Calculated reactions (electronic energies, gas phase; relative to separate molecules; ±0.7 kcal/mol)

Reactions of CN(O)C1NS1.N/N=C/O

| product | barrier (kcal/mol) |
|---|---|
| CN(O)[C@@H]1SN1[C@@H](O)NN | 34.3 |

---

Reactions of N/C=N\CCl.OC1(Cl)SS1

| product | barrier (kcal/mol) |
|---|---|
| NC(Cl)N(CCl)SC(O)=S | 2.1 |